Calculated start, saddle point and product (gas phase, electronic energies; machine-learned potential, ±3 kJ/mol)

N[SiH2]C1(S)C=CN=C1N → N[SiH2]C1C=NC(N)=C1S ([1,5] shift of a group)

Reactant (Å):
N 0.128 -2.706 0.083
Si -0.670 -1.205 0.140
C 0.474 0.319 0.289
S 1.305 0.360 1.890
C 1.354 0.245 -0.915
C 0.886 1.164 -1.785
N -0.170 1.940 -1.272
C -0.368 1.504 -0.066
N -1.336 1.978 0.776
H 0.513 -3.125 0.912
H 0.630 -2.992 -0.741
H -1.430 -1.001 -1.101
H -1.510 -1.199 1.355
H 0.417 -0.367 2.585
H 2.151 -0.466 -1.052
H 1.231 1.354 -2.789
H -1.735 2.856 0.487
H -1.100 1.935 1.754

Transition state (Å), 51 kJ/mol above it:
N 0.267 -2.707 -0.548
Si -0.365 -1.210 -0.040
C 0.532 0.612 0.625
S 1.109 0.530 2.279
C 1.196 0.063 -0.575
C 0.642 0.796 -1.636
N -0.281 1.688 -1.234
C -0.340 1.599 0.106
N -1.228 2.340 0.838
H 0.205 -3.528 0.027
H 0.701 -2.879 -1.437
H -1.457 -0.648 -0.842
H -0.807 -1.575 1.330
H 0.176 -0.299 2.775
H 2.106 -0.513 -0.573
H 0.856 0.664 -2.685
H -1.591 3.141 0.350
H -0.946 2.518 1.789

Product (Å), at +6 kJ/mol:
N 0.182 -2.824 -1.225
Si -0.151 -1.646 -0.038
C 0.447 0.831 0.887
S 0.637 0.759 2.622
C 0.984 -0.120 -0.127
C 0.615 0.571 -1.374
N -0.115 1.631 -1.193
C -0.222 1.798 0.193
N -0.998 2.820 0.670
H 0.515 -3.742 -0.994
H -0.134 -2.758 -2.175
H -1.510 -1.087 -0.164
H 0.058 -2.288 1.271
H -0.532 0.182 2.946
H 2.020 -0.442 -0.040
H 0.867 0.233 -2.371
H -1.084 3.597 0.037
H -0.807 3.079 1.625

Bond lengths, start to saddle to product (Å; atoms in order): Si2-C3 1.91, 2.14, 2.71; Si2-C5 2.70, 2.09, 1.90